Calculated relative energies of isomers, kcal/mol (gas phase, no zero-point energy; best shapes found; from a machine-learned potential, ±0.6 kcal/mol)

C[C@@H]1CCN2S[C@]12C < CC(=S)C(C)CC=N < C=C1SNCCC1C < C=CC(C)C(=C)SN ≈ C=NSC(=C)C(C)C < C=C1C(C)CC[NH+]1[S-]
0, 1, 3, 16, 16, 18

C=C(CC(C)C=N)N(C)C ≈ C/C=C/NC/C(CC)=N\C < C=C(CN/C=C/C)N(C)C
0, 0, 7

COCOC([O-])CC#N < COOC([O-])CCC#N < COOCC([O-])CC#N
0, 53, 63

CC1=NNC(=O)NC1 < CC1=NNCNC1=O < C/C(CN=C=O)=N/N < CC(CN=C=O)N=N < C=NC(=O)/C(C)=N\N < CC1(N=N)CNC1=O < CC1(N=N)CN=C1O
0, 12, 22, 27, 35, 36, 52

CC/C=C/S(=O)(=O)Cl < O=S(=O)(Cl)CC1CC1 < O=S(O)(Cl)=CC1CC1 < C=CCOS(=C)(=O)Cl < O=S1(O)(Cl)CC2CC21 < O=S1(O)(Cl)CC12CC2
0, 5, 49, 55, 63, 94

C=C(NC)[SiH2]SC=O < CNC1=COCS[SiH2]1 < C/N=C1/COCS[SiH2]1 < CNC12COC[S+]1[SiH-]2 < C=N[C]COCS[SiH3]
0, 8, 9, 46, 60

C[C@@H]1C[C@@H](CN)N1O < CC(CCCN)N=O < CC1CC(CN)[NH+]1[O-]
0, 1, 13

C=CC1=NC(S)CN1 < C=CC1=[NH+]CC([S-])N1 < C=C[C@@H]1NC[C@H]2SN12
0, 16, 25

CN/N=C(/C)C(=O)OC < C/N=N/C(C)C(=O)OC ≈ C=NNC(C)C(=O)OC < COC(=O)/C=N\N(C)C
0, 6, 6, 16

CC[C@@H]1C[C@]1(C)C(=O)O < C/C=C/CC(C)=C(O)O < C[C@@H]1[C@H]2C[C@@]2(C)C1(O)O
0, 20, 30